[R]c1ccc[nH]1 with hydroxyborane (addition): computed barriers against R (electronic energies, gas phase; relative to separate molecules; lowest routes found)

R = 2-furyl: BO.c1c[nH]c(-c2ccco2)c1 → OB[C@H]1C=C[C@H](c2ccco2)N1

| R | barrier (kJ/mol) | reaction energy (kJ/mol) |
|---|---|---|
| amino | 129 ± 2 | -20 ± 2 |
| fluoro | 131 ± 2 | -77 ± 2 |
| methoxy | 133 ± 3 | -43 ± 3 |
| tert-butyl | 137 ± 3 | -27 ± 3 |
| methyl | 144 ± 2 | -26 ± 2 |
| aminomethyl | 151 ± 3 | -19 ± 3 |
| chloromethyl | 154 ± 3 | -30 ± 3 |
| 2-thienyl | 156 ± 4 | -2 ± 4 |
| H | 156 ± 2 | -10 ± 2 |
| bromo | 156 ± 2 | -55 ± 2 |
| cyanomethyl | 157 ± 3 | -31 ± 3 |
| isopropenyl | 157 ± 3 | 5 ± 3 |
| 2-hydroxyethyl | 162 ± 3 | -16 ± 3 |
| 2-furyl | 164 ± 4 | 7 ± 4 |
| silyl | 166 ± 2 | -5 ± 2 |
| 4-fluorophenyl | 171 ± 4 | -17 ± 4 |
| ethynyl | 182 ± 3 | 13 ± 3 |